Calculated reactions, lowest barriers found (gas phase, electronic energies; reactants and products apart)

{"reactant": "COCC=N.CS", "reactions_kj_mol": [{"product": "COCC(N)SC", "barrier": 113, "reaction_energy": -88, "error": 2, "type": "addition"}, {"product": "COCCNSC", "barrier": 249, "reaction_energy": -42, "error": 9, "type": "addition"}, {"product": "CO.CSCC=N", "barrier": 261, "reaction_energy": -38, "error": 9}, {"product": "COCC(=N)SC.[H][H]", "barrier": 342, "reaction_energy": 17, "error": 2}]}

{"reactant": "CS.N=Cc1ccco1", "reactions_kj_mol": [{"product": "CS[C@@H]1C=C[C@@H](C=N)O1", "barrier": 176, "reaction_energy": -2, "error": 3, "type": "addition"}, {"product": "CSC1(C=N)CC=CO1", "barrier": 209, "reaction_energy": -16, "error": 3, "type": "addition"}, {"product": "CSC1CC=C(C=N)O1", "barrier": 216, "reaction_energy": -19, "error": 3, "type": "addition"}]}

{"reactant": "CS.N=CO", "reactions_kj_mol": [{"product": "CSC(N)O", "barrier": 138, "reaction_energy": -41, "error": 2, "type": "addition"}]}